Calculated reactions, lowest barriers found (gas phase, no zero-point energy; reactants and products apart; closed-shell steps only)

Reactions of C=CNC(C)Cl.FC(=S)N1C=C1
- C[C@@H](Cl)/N=C/C[C@H]1CN1C(F)=S: Ea = 9.9 ± 0.8 kcal/mol   energy change -70.2 ± 0.8 kcal/mol

---

Reactions of CSSCC#CO
- C=C=C(O)SSC: Ea = 38.7 ± 0.6 kcal/mol   energy change -9.6 ± 0.5 kcal/mol
- CSSCC=C=O: Ea = 61.3 ± 0.5 kcal/mol   energy change -31.6 ± 0.5 kcal/mol
- CS.OC#CC=S: Ea = 66.6 ± 0.5 kcal/mol   energy change 24.6 ± 0.5 kcal/mol
- C=S.OC#CCS: Ea = 71.7 ± 0.5 kcal/mol   energy change 33.1 ± 0.5 kcal/mol

---

Reactions of N#CCC(=O)CC(O)Cl
- Cl.N#CCC(=O)CC=O: Ea = 37.6 ± 0.6 kcal/mol   energy change 12.1 ± 0.6 kcal/mol
- C=C(O)CC#N.O=CCl: Ea = 40.1 ± 0.6 kcal/mol   energy change 21.3 ± 0.6 kcal/mol
- Cl.N#CCC(=O)/C=C/O: Ea = 45.3 ± 0.6 kcal/mol   energy change 14.7 ± 0.6 kcal/mol
- N#C/C=C(/O)CC(O)Cl: Ea = 62.9 ± 0.6 kcal/mol   energy change 3.3 ± 0.6 kcal/mol
- N#CC/C(O)=C/C(O)Cl: Ea = 72.9 ± 0.7 kcal/mol   energy change 9.4 ± 0.6 kcal/mol

---

Reactions of C/N=C1\NC[C@@H](PC)[C@@H]1C
- CNC1=C(C)C(PC)CN1: Ea = 73.7 ± 0.7 kcal/mol   energy change 11.5 ± 0.7 kcal/mol
- C[C@@H]1[C]N(C)P(C)[C@@H]1CN: Ea = 83.7 ± 0.9 kcal/mol   energy change 31.4 ± 0.7 kcal/mol
- C/N=C1\[NH2+]C[C-](PC)C1C: Ea = 84.8 ± 0.7 kcal/mol   energy change 78.9 ± 0.7 kcal/mol
- C=N/C(=N\C)C(C)CPC: Ea = 110.9 ± 0.7 kcal/mol   energy change 22.9 ± 0.7 kcal/mol

---

Reactions of C=C(C)CC(=O)CC(O)CN
- C=C(C)C[C@@]1(O)C[C@@H](O)CN1: Ea = 36.5 ± 0.8 kcal/mol   energy change 0.3 ± 0.8 kcal/mol
- C=C(C)C[C@@]1(O)C[C@H](O)CN1: Ea = 39.5 ± 0.8 kcal/mol   energy change -2.6 ± 0.8 kcal/mol
- C=C(C)C/C(O)=C/C(O)CN: Ea = 70.3 ± 0.8 kcal/mol   energy change 7.0 ± 0.8 kcal/mol
- C=C(C)CC(C)=O.NCC=O: Ea = 89.4 ± 0.8 kcal/mol   energy change 16.3 ± 0.8 kcal/mol

---

Reactions of CCC1=CCN1OC
- C=C/C(CC)=N/OC: Ea = 18.9 ± 0.6 kcal/mol   energy change -25.3 ± 0.6 kcal/mol
- C=O.CCC1=NCC1: Ea = 31.4 ± 0.6 kcal/mol   energy change -27.6 ± 0.6 kcal/mol
- CCC1=CC=N1.CO: Ea = 52.5 ± 2.1 kcal/mol   energy change 13.7 ± 0.6 kcal/mol

---

Reactions of CO/C=C(\Cl)[C@@H]1O[C@]1(C)O
- CO/C=C(\Cl)C(O)C(C)=O: Ea = 33.2 ± 0.7 kcal/mol   energy change -16.7 ± 0.7 kcal/mol
- COC/C(Cl)=C\OC(C)=O: Ea = 36.0 ± 0.7 kcal/mol   energy change -21.7 ± 0.7 kcal/mol
- CO[C@@H]1O[C@](C)(O)C=C1Cl: Ea = 42.1 ± 2.1 kcal/mol   energy change -25.5 ± 0.7 kcal/mol
- COC(O)/C(Cl)=C\C(C)=O: Ea = 42.4 ± 0.7 kcal/mol   energy change -21.7 ± 0.7 kcal/mol
- C=C(O)C(O)/C(Cl)=C/OC: Ea = 49.6 ± 0.7 kcal/mol   energy change -4.0 ± 0.7 kcal/mol
- CO[C@H]1[C@@H](Cl)[C@@H]1OC(C)=O: Ea = 65.7 ± 0.7 kcal/mol   energy change -11.2 ± 0.7 kcal/mol

---

Reactions of C/C=C(\F)N=O.C=C(C)C=O
- C[C@@H]1C(F)=NOC[C@]1(C)C=O: Ea = 19.7 ± 0.8 kcal/mol   energy change -41.4 ± 0.8 kcal/mol